Calculated reactions, lowest barriers found (electronic energies, gas phase; reactants and products apart; closed-shell steps only; machine-learned potential)

# C=C(O)C(=O)Br.CCON(F)Br
* Br.C=C(OCC)C(=O)Br.O=NF, reaction energy -1.00 ± 0.04 eV; barrier 1.34 ± 0.04 eV
* CC(C/C(O)=C(\O)Br)ON(F)Br, reaction energy -0.26 ± 0.04 eV; barrier 2.72 ± 0.04 eV
* O/C(Br)=C(/O)CCCON(F)Br, reaction energy -0.26 ± 0.04 eV; barrier 2.86 ± 0.04 eV
# CC1CC12C=C[C+](C(F)(F)F)C=C2
* CC[CH+]c1ccc(C(F)(F)F)cc1, reaction energy -0.20 ± 0.04 eV; barrier 1.38 ± 0.04 eV
# C[C@@H]1SN(C)C[C@H]1O
* C/N=C/[C@@H](O)[C@H](C)S, reaction energy -0.11 ± 0.03 eV; barrier 2.83 ± 0.09 eV
* CNCC(O)C(C)=S, reaction energy +0.05 ± 0.03 eV; barrier 2.98 ± 0.03 eV
* CC1=CCN(C)S1.O, reaction energy +0.43 ± 0.02 eV; barrier 3.26 ± 0.02 eV
* CCSN(C)CC=O, reaction energy +0.44 ± 0.02 eV; barrier 3.80 ± 0.02 eV
* CC(C=O)SN(C)C, reaction energy +0.38 ± 0.02 eV; barrier 4.10 ± 0.02 eV
# C[C@@]1(Cl)CN[C@H](O)C1=S
* CC(Cl)(CN)C(=S)C=O, reaction energy +0.40 ± 0.03 eV; barrier 1.81 ± 0.03 eV
* CC1=CNC(O)C1=S.Cl, reaction energy +0.05 ± 0.03 eV; barrier 2.00 ± 0.03 eV
* C=C1CNC(O)C1=S.Cl, reaction energy +0.69 ± 0.03 eV; barrier 2.10 ± 0.03 eV
* C=NC(O)/C(S)=C(/C)Cl, reaction energy +0.68 ± 0.03 eV; barrier 2.28 ± 0.03 eV
* CC1(Cl)CN=CC1=S.O, reaction energy +0.26 ± 0.03 eV; barrier 2.31 ± 0.03 eV
* CC(Cl)([C]S)CNC=O, reaction energy +1.54 ± 0.03 eV; barrier 2.37 ± 0.03 eV
* C[C@@]1(Cl)CN[C@@H]2O[C@@]21S, reaction energy +0.64 ± 0.03 eV; barrier 2.64 ± 0.03 eV
* CC(Cl)(C=S)CNC=O, reaction energy -0.35 ± 0.03 eV; barrier 2.98 ± 0.03 eV
# O=CC(F)N1CCOC1
* F[C@@H]1O[C@H]1N1CCOC1, reaction energy +0.68 ± 0.03 eV; barrier 1.37 ± 0.03 eV
* O=C/C=N/CCOCF, reaction energy +0.11 ± 0.03 eV; barrier 2.74 ± 0.03 eV
* C=CN(CO)C(F)C=O, reaction energy +0.13 ± 0.03 eV; barrier 3.72 ± 0.03 eV
* O=C/C=N/COCCF, reaction energy +0.35 ± 0.03 eV; barrier 3.83 ± 0.03 eV
# O=C=C=NN=C1CC1
* N#CC(=O)N=C1CC1, reaction energy -2.64 ± 0.02 eV; barrier 0.73 ± 0.09 eV